Calculated reaction energies (electronic energies, gas phase; reactants and products apart; machine-learned potential, ±0.6 kcal/mol)

From CCC(=S)BO.COC(O)C#N
1. CC[C@@](S)(BO)O[C@@H](C#N)OC; ΔE -6.5 kcal/mol  (addition)
2. CCC(=S)/C(=N\BO)C(O)OC; ΔE -31.0 kcal/mol
3. CCC(=S)B(O)C(=N)C(O)OC; ΔE -18.4 kcal/mol  (addition)

From CC1NC=C1PN
1. C/C=C(/C=N)PN; ΔE -14.2 kcal/mol  (ring opening)
2. C[C@@H]1N[C@H]2[C@@H]1P2N; ΔE 1.1 kcal/mol
3. CC1NC/C1=P/N; ΔE -1.8 kcal/mol  ([1,3] hydrogen shift)
4. CC1N=CC1=P.N; ΔE 20.3 kcal/mol  (loss of ammonia)

From NC[C@@H](Br)[C@@](N)(O)ON
1. NCC(Br)C(N)=O.NO; ΔE 4.4 kcal/mol
2. N=C(ON)C(Br)CN.O; ΔE 14.2 kcal/mol  (loss of water)
3. NOC(N)(O)[C-](Br)C[NH3+]; ΔE 60.3 kcal/mol  ([1,3] hydrogen shift)
4. NCCBr.NOC(N)=O; ΔE -1.6 kcal/mol
5. N=C(O)ON.NCCBr; ΔE 16.0 kcal/mol